Isomers, calculated energies in kJ/mol (gas phase, electronic energies; best shapes found; machine-learned potential)

NOC(=O)NCC#CN=O  0
C=C=C(N=O)OC(=N)ON  54 ± 3
C=C=C=NONC(=O)ON  119 ± 3

C=C(CF)C(=O)F  0
O=C(F)C1(F)CC1  33 ± 2
FCC1=C(F)OC1  167 ± 2

CC(N)(F)C#N  0
CC1(N)N=C1F  164 ± 2
CC(N)=C=NF  298 ± 2

C[SiH2]CC=N  0
C1C[SiH2]CN1  16 ± 1
C=NC[SiH2]C  46 ± 1
C=C[SiH2]CN  65 ± 1
CCN1C[SiH2]1  103 ± 2
C1C[SiH-]C[NH2+]1  213 ± 2

CC(=O)OC(N)(C#N)/C=C/CO  0
CC(=O)OC(N)(C#N)/C=C\CO  8 ± 4
CC(=O)O[C@](N)(C#N)C[C@@H]1CO1  33 ± 4

CC1=N[C@H](F)S[C@@H]1C  0
C=C1N[C@H](F)S[C@@H]1C  29 ± 2
C[C@H]1S[C@]1(C)/N=C\F  76 ± 2
C=C(/N=C\F)C(C)S  92 ± 2
C[C@H](S)C1=N[C@H](F)C1  109 ± 2

COC(=O)N=P  0
COC(=P)N=O  295 ± 9
COC12ON1P2  339 ± 2

N#CCNC=S  0
N#CC(N)C=S  56 ± 2
N#C[C@H]1N[C@@H]1S  101 ± 2

CCC/C(O)=C(/CC)C(C)=N  0
CC/N=C(C)/C(CC)=C(\C)O  26 ± 3
C=C(O)/C(CC)=C(/C)NCC  43 ± 3

C=C1CC(C#N)(CC2CC2)N1  0
C#CCC(N)(C#N)CC1CC1  37 ± 3
C=C=CN=C=C(N)CC1CC1  183 ± 3